[3,3] sigmatropic shift: 10 computed examples (gas phase, no zero-point energy; closed-shell steps only)

barrier, reaction energy in kJ/mol
C=COC(N)(Br)C#COC>>COC(=C=C(N)Br)CC=O  109 ± 3  -117 ± 3
C=CC(C)(C=O)OC(=C)C>>CC(=O)CC/C=C(\C)C=O  119 ± 2  -114 ± 2
C=C=NC(C)(CC)C(=N)O>>CC/C(C)=C(/O)NCC#N  139 ± 3  -32 ± 3
C=CC1(C)CC(=O)C=NC1=O>>CC1=CCC(N=C=O)C(=O)C1  142 ± 3  -95 ± 3
C=C=C=C(S)OC=N>>C=C(C#CS)NC=O  155 ± 2  -121 ± 2
O=CC(=O)SC#CNO>>O=C=COC(=C=S)NO  166 ± 3  84 ± 3
C=NC1(C)SC(=C)C1=O>>CC1=NCCC(=C=O)S1  172 ± 3  -53 ± 3
CC1([SiH3])C=CC(=S)O1>>C/C([SiH3])=C/C1SC1=O  197 ± 9  71 ± 2
C=CN1[SiH2]C(=C)C1(Cl)CC>>CC/C(Cl)=C1\CCC=N[SiH2]1  235 ± 3  -77 ± 3
C=C(O)CC=C=O>>C#COCC(=C)O  261 ± 1  175 ± 1